Calculated start, saddle point and product (gas phase, electronic energies; machine-learned potential, ±0.6 kcal/mol)

BNN(C)C=C=NC → B=N.C/N=C/C=N/C

Start (Å)
B -1.17 1.72 -1.72
N -1.29 1.19 -0.45
N -0.99 -0.15 -0.05
C -1.93 -1.08 -0.69
C 0.37 -0.49 -0.35
C 1.18 -0.82 0.63
N 1.92 -1.21 1.52
C 2.78 -0.30 2.27
H -0.80 1.03 -2.61
H -1.45 2.87 -1.86
H -1.57 1.74 0.35
H -1.85 -1.07 -1.78
H -1.71 -2.08 -0.32
H -2.94 -0.80 -0.40
H 0.72 -0.50 -1.37
H 2.69 0.73 1.92
H 2.50 -0.36 3.32
H 3.80 -0.63 2.17

Saddle point (Å), 39 kcal/mol above the start
B -0.39 1.75 -0.38
N -1.52 1.08 -0.36
N -1.25 -0.86 0.35
C -2.38 -1.51 -0.29
C -0.09 -1.20 -0.16
C 1.04 -0.54 0.32
N 2.13 -0.52 0.87
C 3.01 0.63 0.92
H 0.60 0.94 -0.11
H -0.06 2.87 -0.61
H -2.51 1.21 -0.38
H -2.24 -1.66 -1.36
H -2.52 -2.49 0.18
H -3.28 -0.93 -0.12
H 0.01 -1.69 -1.13
H 2.48 1.54 0.64
H 3.40 0.72 1.93
H 3.84 0.46 0.25

Product (Å), -30 kcal/mol from the start
B -1.41 3.48 0.57
N -1.44 2.26 0.33
N -1.31 -0.69 -0.26
C -2.45 -1.53 -0.59
C -0.17 -1.24 -0.25
C 1.02 -0.44 0.07
N 2.16 -1.01 0.09
C 3.30 -0.17 0.41
H 0.87 0.62 0.28
H -1.39 4.62 0.80
H -1.48 1.28 0.13
H -2.17 -2.56 -0.82
H -3.15 -1.52 0.25
H -2.97 -1.09 -1.44
H -0.00 -2.29 -0.47
H 3.03 0.87 0.61
H 3.81 -0.59 1.27
H 4.00 -0.21 -0.43

Changing bonds at start, saddle and product (Å; atoms numbered as listed): B1–H9 1.19, 1.31, 3.67; N2–N3 1.43, 2.08, 3.02; C6–H9 4.23, 1.61, 1.09